Computed reactions, easiest found (gas phase, electronic energies; products apart; closed-shell steps only; machine-learned potential)

From CSSCc1ccc(C#N)cc1

| product | barrier (kcal/mol) | reaction energy (kcal/mol) | kind |
|---|---|---|---|
| C=S.N#Cc1ccc(CS)cc1 | 73.7 ± 0.8 | +34.7 ± 0.8 |  |
| N#CC1=CCC2=CC1CSSC2 | 84.4 ± 0.8 | +34.5 ± 0.8 |  |
| N#CC1=C[C@@H]2CSSC[C@H]2C=C1 | 114.3 ± 0.9 | +21.2 ± 0.8 |  |

* * *

From Cc1ccc(CSSCCC#N)cc1

| product | barrier (kcal/mol) | reaction energy (kcal/mol) | kind |
|---|---|---|---|
| Cc1ccc(CS)cc1.N#CCC=S | 72.2 ± 1.0 | +32.4 ± 1.0 |  |

* * *

From NCCSSCC(=O)O

| product | barrier (kcal/mol) | reaction energy (kcal/mol) | kind |
|---|---|---|---|
| NCCS.O=C(O)C=S | 58.0 ± 0.6 | +31.5 ± 0.6 |  |
| C=CSSCC(=O)O.N | 61.4 ± 0.6 | +16.6 ± 0.6 | loss of ammonia |
| C=S.NCCSC(=O)O | 72.3 ± 0.7 | +31.3 ± 0.6 |  |
| NCCSSC=C(O)O | 72.8 ± 0.6 | +13.8 ± 0.6 | [1,3] hydrogen shift |
| CSSCCN.O=C=O | 77.3 ± 0.6 | -7.2 ± 0.6 | loss of carbon dioxide |
| NCC1SSCC1(O)O | 89.1 ± 0.6 | +4.8 ± 0.6 |  |
| C=N.CSSCC(=O)O | 107.9 ± 0.6 | +22.9 ± 0.6 |  |

* * *

From SCSSCC1CC1

| product | barrier (kcal/mol) | reaction energy (kcal/mol) | kind |
|---|---|---|---|
| C=S.SSCC1CC1 | 50.6 ± 0.6 | +27.4 ± 0.6 |  |
| S=S(CS)CC1CC1 | 53.8 ± 2.1 | +11.1 ± 0.6 | [1,2] shift of a group |
| SSCSCC1CC1 | 54.5 ± 0.6 | +1.9 ± 0.6 |  |
| S=CS.SCC1CC1 | 68.7 ± 0.6 | +22.1 ± 0.6 |  |
| C1CCSSCSC1 | 72.5 ± 0.6 | -21.4 ± 0.6 |  |
| S=CC1CC1.SCS | 72.6 ± 0.6 | +25.8 ± 0.6 |  |
| C=C1CC1.SCSS | 85.3 ± 2.1 | +36.5 ± 0.6 |  |